Loss of ammonia: 12 computed examples (electronic energies, gas phase; products apart, ions in contact; closed-shell steps only; from a machine-learned potential)

(reaction energy, barrier; kcal/mol)
- C=N[C@@H](OO)[C@H](N)O → C=NC(C=O)OO.N: +14.1 ± 0.6, 39.1 ± 0.6
- CCCCC(C)(N)O → CCCCC(C)=O.N: +6.4 ± 0.6, 40.9 ± 0.6
- CCNCC(C)(N)O → CCNCC(C)=O.N: +9.8 ± 0.6, 41.2 ± 0.6
- NC1C(=O)OC([O-])=C1OC(F)(F)F → N.O=C1OC([O-])=C=C1OC(F)(F)F: +21.5 ± 0.9, 49.2 ± 0.9
- NCCC(N)/C=C/S → N.NCC/C=C/C=S: +8.6 ± 0.6, 51.8 ± 0.6
- CC1=CCPC1N → CC1=CC=[PH]=C1.N: +7.2 ± 0.5, 54.1 ± 0.5
- CNCCSN → CNCC=S.N: +10.0 ± 0.4, 58.8 ± 0.4
- NCOCCO → C1COCO1.N: +8.8 ± 0.4, 70.0 ± 0.4
- C[C@@]1(N)CCO[C@@H]1Br → CC1=CCOC1Br.N: +14.8 ± 0.6, 70.9 ± 0.6
- C=C(B1CN1N)C(C)N → C=CC(=C)B1CN1N.N: +14.6 ± 0.6, 71.3 ± 0.6
- NC([SiH3])CO → N.O/C=C\[SiH3]: +6.3 ± 0.3, 72.8 ± 0.4
- CCNCC(C)(N)O → C=C(O)CNCC.N: +19.5 ± 0.6, 83.8 ± 0.6